[1,5] shift of a group: 12 computed examples (gas phase, no zero-point energy; closed-shell steps only)

barrier, reaction energy in kcal/mol
FC12C=NC=C1OC2 → FC1=CN=CC12CO2: 16.7 ± 0.6, -20.0 ± 0.6
O=NC1=C(F)SN1 → FC(=S)C1=NON1: 27.1 ± 0.9, +2.2 ± 0.5
CC1=CC(O)C(C)=N1 → CC1=NC(C)(O)C=C1: 38.1 ± 0.6, -4.9 ± 0.6
CO/C(CN)=C1/CN1 → COC1=C([NH-])C[NH2+]C1: 41.1 ± 0.6, +14.5 ± 0.6
CC(C)/C=C1/COC=N1 → CC(C)C1C/C1=N\C=O: 49.4 ± 0.6, +25.6 ± 0.6
N#CC/C=[O+]\[O-] → O=CCC#[N+][O-]: 53.4 ± 0.4, -40.7 ± 0.4
FC12C=NC=C1OC2 → FC12C=NC=C1CO2: 56.3 ± 0.6, -9.2 ± 0.6
CC=C=C/C(C)=N\OCC → C/C=C(/C=C(/C)N=O)CC: 66.2 ± 0.7, -4.7 ± 0.7
CNC(S)=C=C=S → CSC#CC(=N)S: 73.9 ± 0.5, +6.6 ± 0.5
CO/C(=C1\CCC1=O)N(C)C → C/N=C(\OC)C1=C(OC)CC1: 76.4 ± 0.8, +13.7 ± 0.8
C#C/C=C(/SC)C(C)O → CC=C=C/C(=C\O)SC: 82.8 ± 0.6, -3.7 ± 0.6
C#CC(=C/O)/N=C(/C)C#N → C#CN=C=C(C)N=C=CO: 90.0 ± 0.7, +60.5 ± 0.7